Lowest calculated barriers found (electronic energies, gas phase; reactants and products apart)

O=c1ccso1.OC1(P)C=C1S
→ O[C@@]1(P)C(=S)[C@@H]1[C@@]1(O)C=CSO1: activation energy 27.5 ± 0.8 kcal/mol, ΔE -5.1 ± 0.8 kcal/mol
→ O=C1C[C@H]([C@@H]2C(=S)[C@@]2(O)P)SO1: activation energy 28.0 ± 0.9 kcal/mol, ΔE -25.9 ± 0.8 kcal/mol
→ O=C1C[C@H]([C@H]2C(=S)[C@@]2(O)P)SO1: activation energy 28.5 ± 0.8 kcal/mol, ΔE -25.8 ± 0.8 kcal/mol
→ O=C1OSC[C@H]1[C@H]1C(=S)[C@]1(O)P: activation energy 32.6 ± 0.9 kcal/mol, ΔE -24.2 ± 0.9 kcal/mol
→ O=C1OSC[C@H]1[C@@H]1C(=S)[C@]1(O)P: activation energy 33.1 ± 0.8 kcal/mol, ΔE -25.4 ± 0.8 kcal/mol
→ O=C1OSC[C@H]1P[C@@]1(O)C=C1S: activation energy 48.5 ± 2.2 kcal/mol, ΔE -23.5 ± 0.8 kcal/mol
→ O[C@]1(P)[C@H](S)[C@H]1OC1=C=CSO1: activation energy 51.5 ± 0.8 kcal/mol, ΔE +25.8 ± 0.9 kcal/mol

* * *

C=C(C1=CSN1N)C(C)O
→ C=C(/C(C=S)=N\N)C(C)O: activation energy 10.3 ± 0.7 kcal/mol, ΔE -23.8 ± 0.7 kcal/mol
→ C/C(=C(/C=S)N=N)C(C)O: activation energy 53.5 ± 0.8 kcal/mol, ΔE -10.6 ± 0.7 kcal/mol
→ C[C@H]1O[C@@]1(C)C1=CSN1N: activation energy 66.8 ± 0.7 kcal/mol, ΔE +7.2 ± 0.7 kcal/mol

* * *

C=C1CCC(=O)C1N(C)O
→ C=NO.CC1=CC(=O)CC1: activation energy 41.2 ± 0.7 kcal/mol, ΔE -1.7 ± 0.7 kcal/mol
→ C=C1C=C(O)CC1.C=NO: activation energy 51.8 ± 0.7 kcal/mol, ΔE +13.1 ± 0.7 kcal/mol
→ C=C1CCC(=O)/C1=N/C.O: activation energy 52.8 ± 0.7 kcal/mol, ΔE -22.8 ± 0.7 kcal/mol
→ C=C1CCC(=O)/C1=N\C.O: activation energy 52.9 ± 0.7 kcal/mol, ΔE -25.1 ± 0.7 kcal/mol
→ C=NC1C(=C)CCC1=O.O: activation energy 58.8 ± 0.7 kcal/mol, ΔE -21.7 ± 0.7 kcal/mol
→ C=C(O)CCC(=O)/C=N/C: activation energy 67.2 ± 2.1 kcal/mol, ΔE -26.8 ± 0.7 kcal/mol
→ CN1[C@H]2C(=O)CC[C@]21CO: activation energy 71.8 ± 2.1 kcal/mol, ΔE -21.5 ± 0.7 kcal/mol

* * *

CC(=O)NC(CO)OP(=O)(O)O
→ CC(=O)NC1COP(O)(O)(O)O1: activation energy 29.0 ± 0.8 kcal/mol, ΔE +13.0 ± 0.8 kcal/mol
→ C/C(O)=N/C(CO)OP(=O)(O)O: activation energy 35.1 ± 0.9 kcal/mol, ΔE +14.9 ± 0.8 kcal/mol
→ CC(=O)/N=C/CO.O=P(O)(O)O: activation energy 63.8 ± 0.8 kcal/mol, ΔE +29.3 ± 0.8 kcal/mol
→ C=C([O-])[NH2+]C(CO)OP(=O)(O)O: activation energy 81.0 ± 0.8 kcal/mol, ΔE +42.6 ± 0.8 kcal/mol
→ C.O=C=NC(CO)OP(=O)(O)O: activation energy 95.4 ± 0.8 kcal/mol, ΔE +23.2 ± 0.8 kcal/mol

* * *

[BH3-]C1C=CC(=[N+](C)C)O1
→ BC1CC=C(N(C)C)O1: activation energy 10.0 ± 0.6 kcal/mol, ΔE -1.9 ± 0.6 kcal/mol
→ BC1C=C(N(C)C)OC1: activation energy 14.6 ± 0.6 kcal/mol, ΔE -0.2 ± 0.6 kcal/mol
→ B[C@H]1C=C[C@H](N(C)C)O1: activation energy 25.1 ± 0.6 kcal/mol, ΔE +5.9 ± 0.6 kcal/mol

* * *

C#CF.O=C(O)C1OS1
→ C=C(F)OC(=O)C1OS1: activation energy 21.1 ± 0.6 kcal/mol, ΔE -44.8 ± 0.6 kcal/mol
→ O=C(O)C1O[S+]1/C=[C-]\F: activation energy 28.7 ± 0.7 kcal/mol, ΔE +14.9 ± 0.6 kcal/mol